Reactions found by calculation (gas phase, no zero-point energy; reactants and products apart)

reactant: CCC[C:1](=C=O)C(C)[SH:2]
product: CCC[C@H:1](C#[O+])[C@@H](C)[S-:2]
bonds: broken S2–H3; formed C1–H3
reaction energy: +36 ± 2 kcal/mol
barrier: 44 ± 1 kcal/mol

reactant: CCCC(=C=O)[CH:1]([CH3:2])[SH:3]
product: CCCC(=C=O)[CH:1]=[CH2:2].[SH2:3]
bonds: broken C1–S3, C2–H4; formed S3–H4
reaction energy: +18 ± 1 kcal/mol
barrier: 58 ± 1 kcal/mol

reactant: CCC[C:1](=C=[O:2])[CH:3](C)[SH:4]
product: CCC[C:1]#C[OH:2].C[CH:3]=[S:4]
bonds: broken C1–C3, S4–H5; formed O2–H5
reaction energy: +52 ± 1 kcal/mol
barrier: 58 ± 1 kcal/mol

reactant: CCC[C:1](=C=[O:2])[CH:3](S)[CH3:4]
product: CCC[C:1]#C[OH:2].S[CH:3]=[CH2:4]
bonds: broken C1–C3, C4–H5; formed O2–H5
reaction energy: +55 ± 1 kcal/mol
barrier: 71 ± 1 kcal/mol

reactant: O=C(C(=O)[OH:2])[N:1]=O
product: O=C(C(=O)[O-:2])[NH+:1]=O
bonds: broken O2–H3; formed N1–H3
reaction energy: +27 ± 2 kcal/mol
barrier: 33 ± 2 kcal/mol

reactant: O=N[C:1](C(=[O:3])[OH:4])=[O:2]
product: O=N[C:1]1([OH:2])C(=[O:4])[O:3]1
bonds: broken O4–H5; formed C1–O3, O2–H5
reaction energy: +23 ± 2 kcal/mol
barrier: 41 ± 2 kcal/mol

reactant: O=N[C:1](=O)[C:2](=O)[OH:3]
product: O=N[C:1](=O)[OH:3].[O+]#[C-:2]
bonds: broken C1–C2, C2–O3; formed C1–O3
reaction energy: -1 ± 2 kcal/mol
barrier: 50 ± 2 kcal/mol

reactant: O=C(C(=[O:3])[OH:4])[N:2]=[O:1]
product: O=C1C(=[O:4])[O:3][N:2]1[OH:1]
bonds: broken O4–H5; formed O1–H5, N2–O3
reaction energy: +20 ± 2 kcal/mol
barrier: 55 ± 2 kcal/mol

reactant: CC1=C2CO[C@@H:1]([O:2][N:3]1C)[C@H:4]2C
product: CC(/C(CO[CH:1]=[O:2])=[CH:4]\C)=[N:3]\C
bonds: broken C1–C4, O2–N3
reaction energy: -62 ± 1 kcal/mol
barrier: 7 ± 1 kcal/mol

reactant: CC1=[C:1]2CO[C@H:2]([C@H]2C)[O:3]N1C
product: C/C(=[N+](\C)[O-:3])[C@@:1]12CO[C@@H:2]1[C@H]2C
bonds: broken C2–O3; formed C1–C2
reaction energy: +12 ± 1 kcal/mol
barrier: 36 ± 1 kcal/mol

reactant: CC1=C2C[O:1][C@@H:2](ON1C)[C@H:3]2C
product: CC1=C(C[OH:1])[C:3](C)=[CH:2]ON1C
bonds: broken O1–C2, C3–H4; formed O1–H4
reaction energy: -20 ± 1 kcal/mol
barrier: 53 ± 1 kcal/mol

reactant: CCC(CO)[SH:1].N/[N:2]=C1/CCC1=[O:3]
product: CCC(CO)[S:1][N:2](N)C1=C([OH:3])CC1
bonds: broken S1–H4; formed S1–N2, H4–O3
reaction energy: +10 ± 1 kcal/mol
barrier: 44 ± 1 kcal/mol